Easiest reactions found, calculated (gas phase, electronic energies; reactants and products apart; closed-shell steps only; from a machine-learned potential)

reaction, reaction energy, barrier (kcal/mol)
CC(=O)OC1CO1.Cl -> CC(=O)OC(Cl)CO | -29.2 ± 0.6 | 19.1 ± 0.6
CC(=O)OC1CO1.Cl -> C[C@@](O)(Cl)O[C@@H]1CO1 | 3.1 ± 0.6 | 24.2 ± 0.6
CC(=O)OC1CO1.Cl -> CC(=O)Cl.OC1CO1 | 8.4 ± 0.6 | 32.3 ± 0.6
C=[O+][O-].N#CC1CO1 -> C1N=C(C2CO2)OO1 | -57.6 ± 0.6 | -4.4 ± 0.6
C=[O+][O-].N#CC1CO1 -> C1OON=C1C1CO1 | -32.9 ± 0.6 | 12.1 ± 0.6
C=[O+][O-].N#CC1CO1 -> N#CC1(COO)CO1 | -54.0 ± 0.6 | 18.4 ± 0.6
C=[O+][O-].N#CC1CO1 -> C=O.N#CC1OCO1 | -86.1 ± 0.6 | 20.6 ± 0.6
C=[O+][O-].N#CC1CO1 -> [C-]#[N+]COOCC=O | -47.8 ± 0.6 | 26.1 ± 0.6
C=[O+][O-].N#CC1CO1 -> O=CC=C=NCOO | -59.7 ± 0.6 | 44.3 ± 2.1
C[C@@]1(F)N=CCO[C@H]1N -> CC(F)(C=N)/N=C\CO | 16.6 ± 0.6 | 61.6 ± 0.6
C[C@@]1(F)N=CCO[C@H]1N -> CC(F)/N=C\COC=N | 11.8 ± 0.6 | 102.1 ± 0.7
CS(=O)(=O)C1CO1.[SiH4] -> C[SH](=O)(O[SiH3])C1CO1 | 15.7 ± 0.6 | 42.1 ± 0.6
CS(=O)(=O)C1CO1.[SiH4] -> CC(O[SiH3])S(C)(=O)=O | -67.7 ± 0.6 | 54.9 ± 0.6
CS(=O)(=O)C1CO1.[SiH4] -> CS(=O)(=O)CCO[SiH3] | -67.0 ± 0.6 | 60.6 ± 0.6
CS(=O)(=O)C1CO1.[SiH4] -> O=S(=O)(C[SiH3])C1CO1.[H][H] | 5.2 ± 0.6 | 78.9 ± 0.6
O.c1coc(C2CO2)c1 -> OCC(O)c1ccco1 | -25.2 ± 0.4 | 39.5 ± 0.4
O.c1coc(C2CO2)c1 -> O[C@@]1([C@H]2CO2)CC=CO1 | -2.0 ± 0.4 | 60.2 ± 0.4
O.c1coc(C2CO2)c1 -> O[C@@]1([C@@H]2CO2)CC=CO1 | -4.4 ± 0.4 | 61.4 ± 0.4
O.c1coc(C2CO2)c1 -> O[C@@H]1CC=C([C@H]2CO2)O1 | -2.5 ± 0.4 | 61.6 ± 0.4
O.c1coc(C2CO2)c1 -> O[C@@H]1CC=C([C@@H]2CO2)O1 | -2.4 ± 0.4 | 61.6 ± 0.4
O.c1coc(C2CO2)c1 -> O[C@@H]1C=C([C@@H]2CO2)OC1 | 3.9 ± 0.4 | 62.2 ± 0.4
O.c1coc(C2CO2)c1 -> O[C@@H]1C=C([C@H]2CO2)OC1 | 4.0 ± 0.4 | 63.6 ± 0.4
O.c1coc(C2CO2)c1 -> O[C@@H]1C=CO[C@H]1[C@@H]1CO1 | 5.2 ± 0.4 | 63.7 ± 0.4
O.c1coc(C2CO2)c1 -> O[C@@H]1C=C[C@@H]([C@@H]2CO2)O1 | 1.8 ± 0.4 | 64.9 ± 0.4
CCO.NC(=O)C1CO1 -> CCO[C@@](N)(O)[C@@H]1CO1 | 2.9 ± 0.6 | 39.6 ± 0.6
CCO.NC(=O)C1CO1 -> CCOC(=O)C1CO1.N | 0.0 ± 0.6 | 40.4 ± 0.6
C/C=C(\CCC)C(C)[SiH3] -> C=C.C=C(CC)C(C)[SiH3] | 26.3 ± 0.6 | 60.4 ± 0.6
C/C=C(\CCC)C(C)[SiH3] -> C=CC(=C)C(C)[SiH3].CC | 21.0 ± 0.6 | 79.7 ± 2.1
CCO.C[Si](C)(C)C1CO1 -> C.CCO[Si](C)(C)C1CO1 | -26.4 ± 0.7 | 44.2 ± 0.7